Loss of nitrogen, calculated reaction energy and barrier (gas phase, electronic energies; products apart; closed-shell steps only; machine-learned potential)

reaction energy, barrier in kcal/mol
COC1=C(C(C)N=N)N1>>C/C=C1\NC1OC.N#N  -80.6 ± 0.6  11.2 ± 0.7
C=CC/N=N\P1CCC(F)=N1>>C=CCP1CCC(F)=N1.N#N  -56.1 ± 0.8  21.2 ± 0.9
C#CC1CCSN=N1>>C=C=CCC=S.N#N  -43.1 ± 0.6  55.3 ± 2.1
C#CC1CCSN=N1>>C#CC1CCS1.N#N  -42.3 ± 0.6  20.4 ± 2.1